Calculated reactions, lowest barriers found (electronic energies, gas phase; products apart; machine-learned potential)

C1=CC2CC=C(C1)O2

| product | barrier (kcal/mol) | reaction energy (kcal/mol) |
|---|---|---|
| C=C[C@]12C[C@H]1C=CO2 | 37.4 ± 0.3 | -6.4 ± 0.3 |
| O=C1C[C@H]2C=CC[C@@H]12 | 47.6 ± 2.0 | -32.0 ± 0.3 |
| C1=C[C@]23C[C@H]2C[C@H]1O3 | 62.8 ± 0.5 | 15.0 ± 0.3 |
| C1=C[C@H]2O[C@]3(C1)C[C@H]23 | 68.8 ± 0.3 | 21.5 ± 0.3 |


CC1=C2C(O)CCN2OC1

| product | barrier (kcal/mol) | reaction energy (kcal/mol) |
|---|---|---|
| C[C@]1(C2=NCC[C@H]2O)CO1 | 38.3 ± 2.1 | -25.6 ± 0.7 |
| C=C[C@H](O)C1=NOC[C@H]1C | 66.2 ± 2.1 | -2.4 ± 0.7 |
| C/C(CO)=C1/N=CCC1O | 66.6 ± 0.7 | -35.8 ± 0.7 |
| CCC(O)c1nocc1C | 70.3 ± 0.7 | -26.4 ± 0.7 |
| CC1=CN(CCC=O)OC1 | 81.7 ± 0.7 | 6.0 ± 0.7 |
| CCN1OCC(C)=C1C=O | 85.2 ± 0.7 | 1.7 ± 0.7 |


CC[C@H](N=C=N)[C@H](N)F

| product | barrier (kcal/mol) | reaction energy (kcal/mol) |
|---|---|---|
| CCC(C=N)N=C=N.F | 41.8 ± 0.6 | 18.6 ± 0.6 |
| CC/C=N/C=N.N=CF | 69.9 ± 0.6 | 25.6 ± 0.6 |